Calculated reactions, lowest barriers found (gas phase, no zero-point energy; relative to separate molecules; products apart, ions in contact; closed-shell steps only; machine-learned potential)

From CCC(F)(CN)C(C)=N
  C/C=C(/CN)C(C)=N.F   ΔE = +18 ± 1 kcal/mol; barrier 60 ± 1 kcal/mol
  C/C=C(\CN)C(C)=N.F   ΔE = +14 ± 1 kcal/mol; barrier 62 ± 1 kcal/mol
  CC/C(=C\N)C(C)=N.F   ΔE = +7 ± 1 kcal/mol; barrier 63 ± 1 kcal/mol
  C=C(N)C(F)(CC)CN   ΔE = +6 ± 1 kcal/mol; barrier 73 ± 1 kcal/mol
  CC#N.CCC(F)CN   ΔE = +8 ± 1 kcal/mol; barrier 104 ± 1 kcal/mol
  C.CCC(F)(C#N)CN   ΔE = +10 ± 1 kcal/mol; barrier 109 ± 1 kcal/mol

---

From C/C(O)=C(\N)Br.O[C@@H]1N[C@@H]1F
  C[C@@](O)(O[C@@H]1N[C@@H]1F)[C@@H](N)Br   ΔE = -24 ± 1 kcal/mol; barrier 39 ± 1 kcal/mol
  CC(O)=C=N.O[C@@H]1[NH2+][C@@H]1F.[Br-]   ΔE = +17 ± 1 kcal/mol; barrier 42 ± 1 kcal/mol

---

From CO[C@@]12C=C[C@@H](O1)[C@H]2C
  COC1=C[C@H]2O[C@H]2[C@H]1C   ΔE = -20 ± 1 kcal/mol; barrier 23 ± 1 kcal/mol
  C/C=C/C=C\C(=O)OC   ΔE = -49 ± 1 kcal/mol; barrier 33 ± 1 kcal/mol

---

From [O-]CC(F)F
  OC[C-](F)F   ΔE = +22 ± 1 kcal/mol; barrier 37 ± 1 kcal/mol
  O=CCF.[F-]   ΔE = -11 ± 1 kcal/mol; barrier 51 ± 1 kcal/mol
  O[CH-]C(F)F   ΔE = +26 ± 1 kcal/mol; barrier 55 ± 1 kcal/mol
  FC1CO1.[F-]   ΔE = +9 ± 1 kcal/mol; barrier 58 ± 1 kcal/mol
  [CH2-]OC(F)F   ΔE = +28 ± 1 kcal/mol; barrier 70 ± 1 kcal/mol

---

From CC#CC[O-]
  [CH2-]C#CCO   ΔE = 0 ± 1 kcal/mol; barrier 29 ± 1 kcal/mol
  CC1=[C-]CO1   ΔE = +18 ± 1 kcal/mol; barrier 40 ± 1 kcal/mol
  C[C-]=C=CO   ΔE = +11 ± 1 kcal/mol; barrier 50 ± 1 kcal/mol

---

From CC[C@@]12CC[C@]1(C)O2
  CCC1=[O+][C-](C)CC1   ΔE = +21 ± 1 kcal/mol; barrier 48 ± 2 kcal/mol
  C=C1CCC1(O)CC   ΔE = -8 ± 1 kcal/mol; barrier 61 ± 1 kcal/mol
  C/C=C1/CCC1(C)O   ΔE = -10 ± 1 kcal/mol; barrier 62 ± 1 kcal/mol
  CCC1=CCC1(C)O   ΔE = -8 ± 1 kcal/mol; barrier 64 ± 1 kcal/mol
  CCC1(O)CC=C1C   ΔE = -8 ± 1 kcal/mol; barrier 64 ± 1 kcal/mol

---

From CC[C@@H]1C[C@@H](N)[Si@@H]1N
  C=CN.CC/C=[SiH]/N   ΔE = +44 ± 1 kcal/mol; barrier 65 ± 1 kcal/mol
  CCC(CCN)[SiH]=N   ΔE = +26 ± 1 kcal/mol; barrier 72 ± 1 kcal/mol
  CCCCC(N)[SiH]=N   ΔE = +27 ± 1 kcal/mol; barrier 73 ± 1 kcal/mol
  CC[C@H](C)[Si@@H](N)C=N   ΔE = -3 ± 1 kcal/mol; barrier 91 ± 1 kcal/mol

---

From C=CC(O)SC.NOC/C=N\S
  CSC(O)CCNOC/C=N\S   ΔE = -19 ± 1 kcal/mol; barrier 48 ± 1 kcal/mol
  CS[C@@H](O)[C@H](C)NOC/C=N\S   ΔE = -25 ± 1 kcal/mol; barrier 56 ± 1 kcal/mol